Calculated reaction energies (gas phase, no zero-point energy; reactants and products apart; closed-shell steps only; ±0.02 eV)

{
  "reactant": "N#C/C=C1/CP1.OC/C(Br)=N/P",
  "reactions_ev": [
    {
      "product": "N=C(/C=C1/CP1)OC/C(Br)=N/P",
      "reaction_energy": -0.42,
      "type": "addition"
    },
    {
      "product": "N=C(/C=C1/CP1)P/N=C(\\Br)CO",
      "reaction_energy": -0.51,
      "type": "addition"
    },
    {
      "product": "N=C(CC1=PC1)OC/C(Br)=N/P",
      "reaction_energy": -0.44
    }
  ]
}

{
  "reactant": "C[C@@H](S)[C@H]1CCN1",
  "reactions_ev": [
    {
      "product": "C/C(S)=C\\CCN",
      "reaction_energy": -0.3
    },
    {
      "product": "C=C.CC(S)C=N",
      "reaction_energy": 0.61,
      "type": "retro-[2+2] cycloaddition"
    },
    {
      "product": "CCC1CC[NH+]1[S-]",
      "reaction_energy": 0.7
    },
    {
      "product": "C/C=C1\\CCN1.S",
      "reaction_energy": 0.84,
      "type": "loss of hydrogen sulfide"
    },
    {
      "product": "C.S=CC1CCN1",
      "reaction_energy": 0.92,
      "type": "loss of methane"
    }
  ]
}

{
  "reactant": "CC/N=C(\\C)CNF",
  "reactions_ev": [
    {
      "product": "CC/N=C(\\C)C=N.F",
      "reaction_energy": -1.76,
      "type": "loss of hydrogen fluoride"
    }
  ]
}